Computed activation energies (gas phase, no zero-point energy; relative to separate molecules; closed-shell steps only; machine-learned potential)

From CB(C)[C@H]1CC[C@H]1F

| product | barrier (kcal/mol) | kind |
|---|---|---|
| C1=CCC1.CB(C)F | 20.3 ± 0.6 |  |
| CBC.FC1C=CC1 | 41.4 ± 0.6 |  |
| CB(C)/C=C\CCF | 73.8 ± 0.6 |  |

From CCCC1(C)CN=C(C)O1

| product | barrier (kcal/mol) | kind |
|---|---|---|
| CCCC(C)/C=N\C(C)=O | 63.9 ± 0.7 |  |
| C=C(CCC)C/N=C(/C)O | 65.4 ± 0.7 |  |
| CC/C=C(\C)CNC(C)=O | 72.4 ± 0.7 |  |
| C=C(CCC)CNC(C)=O | 73.1 ± 0.7 |  |
| C=C1NCC(C)(CCC)O1 | 77.0 ± 0.7 | [1,3] hydrogen shift |
| CCC/C(C)=C/NC(C)=O | 80.1 ± 0.7 |  |

From CC1(F)NN1C(=O)F

| product | barrier (kcal/mol) | kind |
|---|---|---|
| C/C(F)=[NH+]\N=C(/[O-])F | 29.6 ± 0.6 | ring opening |
| C/C(F)=[NH+]/N=C(\[O-])F | 31.7 ± 0.6 | ring opening |
| C/C(F)=[NH+]\N=C(\[O-])F | 40.5 ± 0.6 | ring opening |
| C=C(F)N/N=C(\O)F | 42.9 ± 0.6 |  |
| CC1=NN1.O=C(F)F | 64.2 ± 0.6 |  |
| C/C(=N\C(=O)F)NF | 69.3 ± 2.1 |  |
| C=C1NN1C(=O)F.F | 74.4 ± 0.6 | loss of hydrogen fluoride |

From CC#C/C(OC)=C(\C)C(C)Br

| product | barrier (kcal/mol) | kind |
|---|---|---|
| C=C(C(=C=CC)OC)C(C)Br | 49.0 ± 0.8 | [1,5] hydrogen shift |
| CC=C=C(OC)/C(C)=C(/C)Br | 75.4 ± 0.8 | [1,5] hydrogen shift |

From C#CC(O)(Cl)Cl.C=NC(C)=O

| product | barrier (kcal/mol) | kind |
|---|---|---|
| CC1=NCC(C(O)(Cl)Cl)=CO1 | 20.2 ± 0.8 | [4+2] cycloaddition |
| CC1=NCC=C(C(O)(Cl)Cl)O1 | 21.9 ± 0.8 | [4+2] cycloaddition |
| C/C(O)=N/CC#CC(O)(Cl)Cl | 27.2 ± 0.8 | addition |
| C=NC(=C)O/C=C/C(O)(Cl)Cl | 40.9 ± 0.8 | addition |

From CC/C(=C\O)OC(N)CC

| product | barrier (kcal/mol) | kind |
|---|---|---|
| CCC(=O)CO.CCC=N | 34.9 ± 0.7 |  |
| C/C=C\N.CCC(=O)CO | 40.5 ± 0.7 |  |
| CC/C(O)=C\O.CCC=N | 44.9 ± 0.7 |  |
| C/C=C/N.CC/C(O)=C\O | 53.9 ± 0.7 |  |
| CC=C=CO.CCC(N)O | 80.9 ± 0.7 |  |

From [BH3-]/[O+]=C(/Cl)CCC=C

| product | barrier (kcal/mol) | kind |
|---|---|---|
| BO[C@]1(Cl)CC[C@@H]1C | 24.6 ± 0.6 |  |
| BOC(=C)Cl.C=CC | 48.8 ± 0.6 | loss of propene |
| Cl.[BH3-][O+]=C1CC=CC1 | 57.1 ± 2.1 | loss of hydrogen chloride |

From C1=NC2=C(C1)S2.O=c1cncno1

| product | barrier (kcal/mol) | kind |
|---|---|---|
| O=C1C=N[C@H]([C@@]23CC=NC2=[S+]3)[N-]O1 | 5.7 ± 2.2 | addition |
| O=C1ON=CN2[C@H]1[C@@H]1C[C@]23SC3=N1 | 12.8 ± 0.9 | [4+2] cycloaddition |
| C1=NC=NO[C@]12O[C@@]13C[C@@H]2N=C1S3 | 26.6 ± 0.9 | [4+2] cycloaddition |
| O=c1cnc([C@H]2C[C@@H]3SC3=N2)no1 | 35.3 ± 1.0 | addition |

From CC(=S)C1CN1.O=C1S[C@H]2C[C@@H]12

| product | barrier (kcal/mol) | kind |
|---|---|---|
| CC(=S)[C@H]1CN1C(=O)[C@@H]1C[C@@H]1S | 17.0 ± 0.9 |  |

From CC(CN)(CN)CCl

| product | barrier (kcal/mol) | kind |
|---|---|---|
| CC(Cl)(CN)CCN | 63.4 ± 0.6 |  |
| C=N.CC(CN)CCl | 104.7 ± 0.6 |  |

From CCN.N=C=CC1C=C1

| product | barrier (kcal/mol) | kind |
|---|---|---|
| CCNC([C]N)C1C=C1 | 34.9 ± 0.7 | addition |

From NC1=NCC(=S)C(=O)O1

| product | barrier (kcal/mol) | kind |
|---|---|---|
| N=C=NCC(=S)C(=O)O | 44.7 ± 0.6 |  |
| N=C1NCC(=S)C(=O)O1 | 51.3 ± 0.6 | [1,3] hydrogen shift |
| C=NC(N)=O.O=C=C=S | 63.7 ± 2.1 | retro-[4+2] cycloaddition |